Computed reactions and their energies (gas phase, no zero-point energy; products apart; closed-shell steps only; machine-learned potential, ±0.6 kcal/mol)

C=C1C/C(=N\N)C1SC

| product | reaction energy (kcal/mol) | kind |
|---|---|---|
| C=S.CC1=C/C(=N/N)C1 | 25.5 |  |
| CS[C@@H]1[C@]2(N=N)C[C@@]12C | 21.1 |  |
| CS[C@]12C[C@H]1C/C2=N\N | 4.8 |  |
| C=C(C)C(C#[N+][NH-])SC | 17.5 |  |
| C=C1CC(NN)=C1SC | 3.1 | [1,3] hydrogen shift |

* * *

C=N[C@]1(C)C[C@@H](C)C(=C)[C@@H]1C

| product | reaction energy (kcal/mol) | kind |
|---|---|---|
| C=NC(=C)CC(C)/C(C)=C\C | 15.6 |  |
| [CH]N[C@]1(C)C[C@@H](C)C(=C)[C@@H]1C | 35.5 | [1,2] hydrogen shift |
| C=N/C(C)=C\C(C)C(=C)CC | 15.8 |  |
| C=NC(=C)CC(C)C(=C)CC | 16.8 |  |

* * *

C=C(/C=C\S)CC

| product | reaction energy (kcal/mol) | kind |
|---|---|---|
| CC/C(C)=C/C=S | -5.8 | [1,5] hydrogen shift |
| CC[C@H]1C[C@@H]1C=S | 3.7 |  |
| CC1(/C=C\S)CC1 | 7.3 |  |

* * *

CN/C=C(\N)B(CN)C(C)N

| product | reaction energy (kcal/mol) | kind |
|---|---|---|
| CN/C=C1\[NH2+][B-]1(CN)C(C)N | 11.8 | ring closure (ring of 3) |
| CN/C=C(\N)[B-]1(CN)CC1[NH3+] | 30.6 |  |